Calculated reactions, lowest barriers found (gas phase, no zero-point energy; relative to the pair in contact; products in contact; from a machine-learned potential)

C=C(C)C1=CC(=O)C=CC1=O.C[S-]
- C=C(C)C1=C([O-])C=CC(=O)C1SC: barrier 0.9 ± 0.9 kcal/mol, reaction energy -5.7 ± 0.9 kcal/mol
- C=C(C)C1=CC([O-])=CC(SC)C1=O: barrier 1.5 ± 0.9 kcal/mol, reaction energy -0.3 ± 0.9 kcal/mol
- C=C(C)C1=CC(=O)C(SC)C=C1[O-]: barrier 3.8 ± 0.9 kcal/mol, reaction energy -0.1 ± 0.9 kcal/mol
- C=C(C)C1(SC)C=C([O-])C=CC1=O: barrier 4.7 ± 0.9 kcal/mol, reaction energy 4.3 ± 0.9 kcal/mol
- CSC/C(C)=C1\C=C([O-])C=CC1=O: barrier 21.2 ± 2.2 kcal/mol, reaction energy -7.4 ± 0.9 kcal/mol
- C=C([CH2-])C1=CC(=O)C=CC1=O.CS: barrier 41.1 ± 2.2 kcal/mol, reaction energy 22.9 ± 2.3 kcal/mol
- C=C(C)/C(=C/C([O-])=C\C=C=O)SC: barrier 52.2 ± 1.0 kcal/mol, reaction energy 35.8 ± 0.9 kcal/mol

---

C=C[O-].Nc1ccc(C2=CC(=O)C=CC2=O)cc1
- Nc1ccc(-c2cc(OCC=O)ccc2[O-])cc1: barrier 5.5 ± 1.3 kcal/mol, reaction energy -19.2 ± 1.3 kcal/mol